Loss of ethylene, calculated (gas phase, electronic energies; products apart, ions in contact; closed-shell steps only; machine-learned potential)

reaction energy, barrier in kJ/mol
C=CC(N)([O-])C=C | C=C.C=CC(=N)[O-] | -51 ± 2 | 125 ± 2
C=CC([O-])(C=C)CC | C=C.C=C/C([O-])=C\C | 26 ± 1 | 170 ± 2
CCSC#CC(C)(C)N(C)C | C=C.CN(C)C(C)(C)C=C=S | 61 ± 3 | 177 ± 3
C/C=C/C(=C/O)OCC | C/C=C/C(=O)CO.C=C | 37 ± 2 | 189 ± 2
CCS/C=N/C(C)CS | C=C.CC(CS)NC=S | 75 ± 3 | 205 ± 3
C=CC(=N)C(C)(CC)CS | C=C.C=C/C(N)=C(/C)CS | 105 ± 3 | 229 ± 3
C=N/C(CC)=N/C | C=C.CN=C=NC | 99 ± 2 | 249 ± 2
CC[Si](CO)(CO)OCF | C=C.OC[SiH](CO)OCF | 153 ± 3 | 353 ± 3
C=NC(=O)N(C)CC | C=C.C=NC(=O)NC | 84 ± 2 | 371 ± 2
CCN1C=CCC1 | C1=CNCC1.C=C | 92 ± 2 | 408 ± 2